Easiest reactions found, calculated (gas phase, electronic energies; products apart; ±0.03 eV)

# C[BH2-]/[NH+]=C(\C)P(C)C
* CBNC(C)P(C)C, ΔE -1.31 eV; activation energy 1.20 eV
* C=C(NBC)P(C)C.[H][H], ΔE +0.16 eV; activation energy 1.45 eV
* BNC(=C)P(C)C.C, ΔE -0.06 eV; activation energy 2.03 eV
* CB/N=C(/C)P(C)C.[H][H], ΔE +0.25 eV; activation energy 2.11 eV
* C[NH+]1[BH2-]C1(C)P(C)C, ΔE +0.34 eV; activation energy 3.18 eV


# C=C(C)ONC(C)O
* CC(=N)O.CC(C)=O, ΔE -2.01 eV; activation energy 1.31 eV
* C=C(C)O/N=C/C.O, ΔE +0.18 eV; activation energy 2.38 eV
* C=C(C)O/N=C\C.O, ΔE +0.21 eV; activation energy 2.41 eV
* C=C=C.CC(O)NO, ΔE +1.39 eV; activation energy 3.55 eV


# CC(C)(N)OCC(=O)Cl
* CC1(C)NC(=O)CO1.Cl, ΔE -0.23 eV; activation energy 0.56 eV
* C=C(C)N.O=C(Cl)CO, ΔE +0.79 eV; activation energy 2.04 eV
* CC(C)(N)OC=C=O.Cl, ΔE +1.59 eV; activation energy 2.48 eV
* CC1(N)CC(=O)CO1.Cl, ΔE +0.22 eV; activation energy 2.58 eV
* C=C(C)OCC(=O)Cl.N, ΔE +0.87 eV; activation energy 3.26 eV